Ring opening, calculated (electronic energies, gas phase; closed-shell steps only; machine-learned potential)

reaction energy, barrier in kcal/mol
C[C@]1(N=S)[C@@H]2NN21 → C/C(=N/[S-])C1N=[NH+]1: -12.4 ± 2.1, 5.6 ± 2.1
FC12COC(=CN1)C(=S)S2 → FC1([S-])COC(C#[S+])=CN1: -8.6 ± 0.7, 13.7 ± 0.7
O=C[C@]12CN[C@H]1C2 → [O-]/C=C1/CC=[NH+]C1: 9.4 ± 0.5, 15.8 ± 0.5
C=C[C@]12N[C@H]1NB2C → C=Cc1[nH]c[nH+][b-]1C: -44.1 ± 0.6, 21.2 ± 0.6
NC1=C(OCF)C1 → C=C([C]N)OCF: -4.3 ± 0.5, 24.6 ± 0.5
C/C(N)=C1\OC1F → CC(=[NH2+])/C([O-])=C\F: -10.2 ± 0.5, 24.8 ± 2.1
C/N=C(\C)C1=CNC1 → C=C(C=N)/C(C)=N/C: -15.9 ± 0.6, 29.8 ± 0.6
OC1=CCC1C(=S)S → C=C/C(O)=C/C(=S)S: -20.6 ± 0.6, 30.6 ± 0.6
CON1C2=CCC2C1(C)C → C=CC1=CC(C)(C)N1OC: -31.8 ± 0.7, 32.8 ± 0.7
CC1C=C(C(=N)S)C1 → C=C(/C=C/C)C(=N)S: -7.3 ± 0.6, 35.0 ± 0.6
C=C(N)[C@H]1C[C@@H]2NN21 → C=C(N)C1CC=[NH+][N-]1: -13.7 ± 0.6, 39.2 ± 2.1
[BH3-][O+]=S(C)(=O)C1CN1 → [BH3-]OS(C)(=O)=C[NH+]=C: 12.4 ± 0.6, 42.0 ± 0.7
CCC1=NC(C)=CC1(C)N → CC[C]/N=C(C)\C=C(\C)N: 39.9 ± 0.8, 59.4 ± 0.7
CC[C@H]1O[C@]1(C)[C@H](C)[C@H](C)S → CC/C=[O+]\[C-](C)[C@H](C)[C@H](C)S: 48.7 ± 0.8, 64.6 ± 2.1